Isomers, calculated energies in kJ/mol (electronic energies, gas phase; best shapes found; ±2 kJ/mol)

isomer,energy
C[C@H]1C[C@@H]2CC(S)=C[C@H]1C2,0
CCCC1CC=CC(=S)C1,29
CCCC1CC=C=C(S)C1,224

isomer,energy
C/C=N\C(C=S)=C/C,0
C=C/C(C=S)=N\CC,23
C=CC(=C=S)NCC,49
C=CC1=CSN1CC,72

isomer,energy
N=C=CC(=O)CN,0
NCc1ccno1,20
N/C=C1\C=CNO1,148
C1=NOC2(C1)CN2,149

isomer,energy
C=C1C(=C)C(N)ON=C1C=O,0
NC1ON=C(C=O)C2=C1CC2,52
NC1=C2CCC2=C(C=O)NO1,72
N/C=C1/CC/C1=C(\C=O)N=O,73
O=CC1=NO[C@H]2N[C@]23CC[C@H]13,91
N[C@H]1ON=C(C=O)[C@@]23C[C@@H]2[C@@H]13,117

isomer,energy
O=C([SiH3])C=C=N[SiH3],0
[SiH3]c1cc([SiH3])on1,55
[SiH2]=C1C=C([SiH3])ON1,238
[SiH2]=C1C=C([SiH3])NO1,242

isomer,energy
N=C1CCC(=O)N1,0
N#CCCC(N)=O,22
N#CCCC(=N)O,75
N=C1CCC(=N)O1,77
N#CC/C=C(\N)O,118
N=C=CCC(N)=O,135
N#C[C@H]1C[C@]1(N)O,170
NC(=O)CC1C=N1,203